Calculated start, saddle point and product (gas phase, electronic energies; ±0.6 kcal/mol)

C[C@@H]1C[C@H]2S[C@]1(Br)C2=O → CC(CC=S)C(Br)=C=O

16
reactant, positions in Å
C 1.28 -0.69 -1.07
C 0.63 0.43 -0.28
C 0.50 0.10 1.24
C -1.01 0.17 1.47
S -1.49 1.78 0.67
C -0.85 0.63 -0.64
Br -1.31 0.92 -2.45
C -1.56 -0.45 0.19
O -2.32 -1.33 -0.07
H 0.72 -1.62 -0.97
H 1.33 -0.45 -2.13
H 2.30 -0.87 -0.72
H 1.16 1.36 -0.43
H 0.88 -0.90 1.46
H 1.03 0.82 1.86
H -1.44 -0.07 2.43

16
transition state, 44.5 kcal/mol above the reactant
C 1.55 -0.38 -1.13
C 0.51 0.39 -0.33
C 0.50 -0.09 1.13
C -0.87 0.21 1.67
S -1.43 1.78 1.50
C -0.91 0.20 -0.81
Br -1.24 -0.40 -2.57
C -1.98 -0.02 0.05
O -3.11 -0.34 0.14
H 1.32 -1.45 -1.15
H 1.63 -0.02 -2.15
H 2.53 -0.25 -0.65
H 0.76 1.45 -0.37
H 0.68 -1.17 1.15
H 1.27 0.40 1.72
H -1.36 -0.47 2.36

16
product, 21.7 kcal/mol relative to the reactant
C 1.53 -0.52 -0.99
C 0.36 0.24 -0.37
C 0.26 -0.07 1.12
C -0.58 0.85 1.96
S -1.23 2.25 1.49
C -0.93 -0.06 -1.07
Br -1.16 0.50 -2.87
C -1.96 -0.67 -0.55
O -2.88 -1.21 -0.06
H 1.42 -1.59 -0.82
H 1.57 -0.35 -2.06
H 2.47 -0.20 -0.55
H 0.54 1.32 -0.47
H -0.10 -1.10 1.27
H 1.26 -0.06 1.56
H -0.72 0.52 2.98

Changing bonds at start, saddle and product (Å; atoms numbered as listed): C4-C8 1.52, 1.98, 3.24; S5-C6 1.86, 2.85, 3.47